[R][SiH2]Cl with methyl vinyl ether: calculated barriers for 7 substituents R (gas phase, no zero-point energy; relative to separate molecules; closed-shell steps only; lowest routes found; from a machine-learned potential, ±2 kJ/mol)

R = chloro: C=COC.Cl[SiH2]Cl → C.C=CO[SiH](Cl)Cl

barrier, kJ/mol
C=COC.N#CC[SiH2]Cl → C.C=CO[SiH](Cl)CC#N: 264
C=COC.Cl[SiH2]Cl → C.C=CO[SiH](Cl)Cl: 265
C=COC.N[SiH2]Cl → C.C=CO[SiH](N)Cl: 269
C=COC.CO[SiH2]Cl → C.C=CO[SiH](Cl)OC: 273
C=COC.CC(C)(C)[SiH2]Cl → C.C=CO[SiH](Cl)C(C)(C)C: 279
C=COC.[SiH3]Cl → C.C=CO[SiH2]Cl: 282
C#CC[SiH2]Cl.C=COC → C.C#CC[SiH](Cl)OC=C: 284